Computed activation energies (gas phase, no zero-point energy; relative to separate molecules; closed-shell steps only)

C#COC1C(=O)COC1=O

| product | barrier (kJ/mol) | kind |
|---|---|---|
| O=C=COC1=CC(=O)OC1 | 116 ± 2 | [3,3] sigmatropic shift |
| C#COC(=C=O)C(=O)CO | 291 ± 2 |  |
| C#COC1=C(O)OCC1=O | 322 ± 2 | [1,3] hydrogen shift |
| C#COC1=C(O)COC1=O | 335 ± 2 | [1,3] hydrogen shift |
| C#COC1C(=O)OC=C1O | 339 ± 2 | [1,3] hydrogen shift |

C1=C(C2CO2)C1.C=CC(=C)OC

| product | barrier (kJ/mol) | kind |
|---|---|---|
| COC1=CC[C@@H]2C[C@]2([C@@H]2CO2)C1 | 74 ± 2 | [4+2] cycloaddition |

C1=C(C2CC2)C1.C=[N+](C)[O-]

| product | barrier (kJ/mol) | kind |
|---|---|---|
| CN1C[C@@H]2C[C@]2(C2CC2)O1 | 36 ± 3 | [3+2] cycloaddition |
| CN(O)CC1(C2=CC2)CC1 | 176 ± 3 | addition |

CC[C@@](C)(CF)C[C@H](F)S

| product | barrier (kJ/mol) | kind |
|---|---|---|
| CCC(C)(CF)CC=S.F | 202 ± 3 | loss of hydrogen fluoride |
| CCC(C)(C)CF.FC=S | 350 ± 3 |  |
| CC[C@]1(C)C[C@](F)(S)C1.F | 391 ± 3 | loss of hydrogen fluoride |
| C/C=C(\C)CC(F)S.CF | 393 ± 9 | loss of fluoromethane |

CC(=O)OC1=CC1.P

| product | barrier (kJ/mol) | kind |
|---|---|---|
| CC(=O)OC1(P)CC1 | 155 ± 3 | addition |
| CC=O.POC1=CC1 | 290 ± 2 |  |
| CC(OP)OC1=CC1 | 298 ± 2 | addition |

CC(C)[C@@H]1SC[C@H]1C

| product | barrier (kJ/mol) | kind |
|---|---|---|
| CC(C)=CC(C)CS | 243 ± 9 |  |
| C=C(C)C(S)C(C)C | 279 ± 9 |  |
| C=CC.CC(C)C=S | 298 ± 9 | retro-[2+2] cycloaddition |
| C[C@H]1[C@H](C)CS[C@@H]1C | 328 ± 2 |  |